Isomers, calculated energies in kJ/mol (electronic energies, gas phase; best shapes found; from a machine-learned potential, ±3 kJ/mol)

C=C1C=C(F)/C(=N\N)C1=N  0
C=C1CC(F)=C(N=N)C1=N  36
C=CC/C(F)=C(\C#N)N=N  69
N=C=C1CNN=C=C(F)C1  222

CN[C@@H]1CN(C)[C@@](N)(C=S)C1  0
C=NCC(C/C(N)=C/S)NC  4
C=N[C@@](N)(C=S)C[C@@H](C)NC  27
CNCC(CC(=N)C=S)NC  44
C/N=C\CN(C)C(C)(N)C=S  72